Easiest reactions found, calculated (electronic energies, gas phase; from a machine-learned potential, ±2 kJ/mol)

{"reactant": "CC1(C)CC(S)C1=S", "reactions_kj_mol": [{"product": "CC1(C)C[C@H]2S[C@]21S", "barrier": 154, "reaction_energy": 18}, {"product": "CC1(C)CC(=S)C1S", "barrier": 169, "reaction_energy": -1}, {"product": "C=C(C)CC(S)C=S", "barrier": 264, "reaction_energy": 11}, {"product": "CC(C)(C)C(=S)C=S", "barrier": 292, "reaction_energy": 6}]}